[R]CN(C)C=O (loss of formaldehyde): calculated barriers for 11 substituents R (gas phase, electronic energies; closed-shell steps only; lowest routes found; machine-learned potential, ±2 kJ/mol)

R = cyanomethyl: CN(C=O)CCC#N → C=NCCC#N.C=O

barrier, kJ/mol
CN(C=O)CC#N → C=NCC#N.C=O: 374
CN(C=O)CC(F)(F)F → C=NCC(F)(F)F.C=O: 379
CN(C=O)CF → C=NCF.C=O: 385
CN(C=O)CN → C=NCN.C=O: 387
CN(C=O)CCCl → C=NCCCl.C=O: 387
CCN(C)C=O → C=NCC.C=O: 387
CN(C=O)CC(F)F → C=NCC(F)F.C=O: 389
CN(C=O)CCC#N → C=NCCC#N.C=O: 390
C=C(C)CN(C)C=O → C=NCC(=C)C.C=O: 391
CN(C=O)CCF → C=NCCF.C=O: 392
CCCN(C)C=O → C=NCCC.C=O: 393